Easiest reactions found, calculated (gas phase, electronic energies; products apart; closed-shell steps only)

O=C(O)C(CCO)CC1CC1
* OC1(O)OCCC1CC1CC1, ΔE = 5.5 ± 0.4 kcal/mol, barrier 41.0 ± 0.5 kcal/mol
* O.O=C1OCCC1CC1CC1, ΔE = 3.8 ± 0.4 kcal/mol, barrier 48.6 ± 0.5 kcal/mol
* C=CC(CC1CC1)C(=O)O.O, ΔE = 12.4 ± 0.4 kcal/mol, barrier 71.0 ± 0.4 kcal/mol
* C=C(C)CC(CCO)C(=O)O, ΔE = -9.8 ± 0.4 kcal/mol, barrier 73.0 ± 2.1 kcal/mol
* O=C=O.OCCCCC1CC1, ΔE = -3.4 ± 0.4 kcal/mol, barrier 76.0 ± 0.4 kcal/mol
* C=O.CC(CC1CC1)C(=O)O, ΔE = 18.1 ± 0.5 kcal/mol, barrier 93.9 ± 0.4 kcal/mol


O=C(O)[C@H](C[C@@H]1CO1)c1ccco1
* O=CCCC(C(=O)O)c1ccco1, ΔE = -23.3 ± 0.5 kcal/mol, barrier 60.5 ± 2.1 kcal/mol
* CC(=O)CC(C(=O)O)c1ccco1, ΔE = -29.0 ± 0.5 kcal/mol, barrier 64.1 ± 2.1 kcal/mol
* O=C=O.c1coc(CCC2CO2)c1, ΔE = -7.5 ± 0.5 kcal/mol, barrier 77.5 ± 0.5 kcal/mol


CC(=O)CC([SiH3])C(=O)O
* CC1(O)CC([SiH3])=C(O)O1, ΔE = 18.8 ± 0.6 kcal/mol, barrier 44.2 ± 0.6 kcal/mol
* C[C@]1(O)C[C@H]([SiH3])C(=O)O1, ΔE = -0.7 ± 0.6 kcal/mol, barrier 46.1 ± 0.6 kcal/mol
* C[C@H]1C[C@H](C(=O)O)[SiH2]O1, ΔE = -31.4 ± 0.6 kcal/mol, barrier 46.2 ± 0.6 kcal/mol
* C[C@]1(O)C[C@@H]([SiH3])C(=O)O1, ΔE = -0.4 ± 0.6 kcal/mol, barrier 47.9 ± 0.6 kcal/mol
* C[C@]12C[C@H]([SiH2]O1)[C@@H](O)O2, ΔE = -13.8 ± 0.6 kcal/mol, barrier 50.7 ± 0.7 kcal/mol
* CC(=O)CC([SiH3])=C(O)O, ΔE = 18.4 ± 0.6 kcal/mol, barrier 69.8 ± 0.6 kcal/mol
* C=C(O)CC([SiH3])C(=O)O, ΔE = 13.4 ± 0.6 kcal/mol, barrier 71.0 ± 0.6 kcal/mol
* C/C(O)=C\C([SiH3])C(=O)O, ΔE = 12.5 ± 0.6 kcal/mol, barrier 71.6 ± 0.6 kcal/mol
* CC(=O)CC[SiH3].O=C=O, ΔE = -2.0 ± 0.6 kcal/mol, barrier 72.5 ± 0.6 kcal/mol


CCC(COC(C)=O)C(=O)O
* C=C(CC)C(=O)O.CC(=O)O, ΔE = 12.8 ± 0.4 kcal/mol, barrier 47.0 ± 0.5 kcal/mol
* C=C=O.CCC(CO)C(=O)O, ΔE = 39.2 ± 0.4 kcal/mol, barrier 77.7 ± 0.4 kcal/mol
* CCC(COC(C)=O)=C(O)O, ΔE = 24.6 ± 0.4 kcal/mol, barrier 78.0 ± 0.4 kcal/mol
* CCCCOC(C)=O.O=C=O, ΔE = -4.7 ± 0.4 kcal/mol, barrier 81.9 ± 0.4 kcal/mol
* CCC(O)COC(C)=O.[C-]#[O+], ΔE = 25.8 ± 0.4 kcal/mol, barrier 109.5 ± 0.5 kcal/mol
* CCCC(O[C]O)OC(C)=O, ΔE = 52.7 ± 0.4 kcal/mol, barrier 118.3 ± 0.4 kcal/mol